Computed reactions and their energies (electronic energies, gas phase; products apart; closed-shell steps only; machine-learned potential, ±3 kJ/mol)

C#CC(=S)C#CNN=O

| product | reaction energy (kJ/mol) | kind |
|---|---|---|
| C#CC(=S)c1[c-][nH+]no1 | -24 | ring closure (ring of 5) |
| C#CC(=S)C(=C=N)N=O | -64 | [1,3] shift of a group |
| C#CC(=S)C#C/N=N/O | 6 | [1,3] hydrogen shift |
| C#CC(S)=C=C=NN=O | 37 | [1,5] hydrogen shift |

---

CC/C(F)=C(/C)CN

| product | reaction energy (kJ/mol) | kind |
|---|---|---|
| C=C(C)/C(F)=C\C.N | 58 | loss of ammonia |
| C/C=C(\F)CC.C=N | 91 |  |

---

C=C(CCC)N(O)CC

| product | reaction energy (kJ/mol) | kind |
|---|---|---|
| C=C.CCC/C(C)=N\O | 28 | loss of ethylene |
| C=C(CCC)/N=C\C.O | -107 | loss of water |
| C=C.C=C(CCC)NO | 93 | loss of ethylene |